Calculated reactions, lowest barriers found (gas phase, electronic energies; products apart)

reaction, barrier, reaction energy (eV)
COC1=C(C)[C@@H](O)[C@@H]1C -> C/C=C(OC)/C(C)=C/O | 1.28 ± 0.02 | -0.20 ± 0.02
COC1=C(C)[C@@H](O)[C@@H]1C -> C/C=C(\OC)C(C)C=O | 3.05 ± 0.02 | -0.37 ± 0.02
COC1=C(C)[C@@H](O)[C@@H]1C -> CC/C(OC)=C(/C)C=O | 3.36 ± 0.02 | -0.55 ± 0.02
CB[C@@](C)(Br)[C@@](C)(C=O)CCl -> CB(Br)[C@@H](C)[C@@](C)(C=O)CCl | 1.62 ± 0.03 | -1.26 ± 0.03
CB[C@@](C)(Br)[C@@](C)(C=O)CCl -> Br.C=C(BC)C(C)(C=O)CCl | 1.77 ± 0.03 | 0.94 ± 0.03
CB[C@@](C)(Br)[C@@](C)(C=O)CCl -> BC.C=C(Br)C(C)(C=O)CCl | 1.80 ± 0.03 | 1.63 ± 0.03
CB[C@@](C)(Br)[C@@](C)(C=O)CCl -> CB[C@@](C)(Br)[C@H](C)CCl.[C-]#[O+] | 3.49 ± 0.03 | -0.03 ± 0.03